Lowest calculated barriers found (gas phase, no zero-point energy; products apart; ±0.6 kcal/mol)

{"reactant": "CB(O)C(C)CCS", "reactions_kcal_mol": [{"product": "CCCCSB(C)O", "barrier": 45.0, "reaction_energy": -17.1}, {"product": "C/C=C\\CS.CBO", "barrier": 51.5, "reaction_energy": 31.4}, {"product": "C=CCCS.CBO", "barrier": 53.4, "reaction_energy": 32.4}, {"product": "CC1CC[OH+][B-]1(C)S", "barrier": 69.4, "reaction_energy": 17.7}, {"product": "C=CC(C)B(C)O.S", "barrier": 74.5, "reaction_energy": 19.9, "type": "loss of hydrogen sulfide"}, {"product": "CB(O)S.CC1CC1", "barrier": 79.4, "reaction_energy": 10.1}, {"product": "C.C/C(=B/O)CCS", "barrier": 82.4, "reaction_energy": 55.0, "type": "loss of methane"}, {"product": "C=S.CB(O)C(C)C", "barrier": 90.3, "reaction_energy": 27.9}]}